Calculated relative energies of isomers, kJ/mol (gas phase, no zero-point energy; best shapes found; from a machine-learned potential)

CSCc1cccs1  0
C1=C[C@@H]2CSC[C@H]2S1  33 ± 2
CS/C=C1/C=CCS1  56 ± 2
CS/C=C1\C=CCS1  61 ± 2
C1=CC2(CSC2)SC1  72 ± 2
CSCC=C=CC=S  201 ± 2

N=C1N=CCC1=C=O  0
C=CN=C=NC=C=O  127 ± 2
C=C/N=C1/NC1=C=O  262 ± 2
O=C1CC=NC2=C1N2  296 ± 2
C=CN=C=[NH+]C#C[O-]  337 ± 9
C=C=NC1=C(C=O)N1  360 ± 2

COC(=O)CSC[N+](=O)[O-]  0
COC(=O)CSCON=O  4 ± 3
COC(=O)CS/C=[N+](\[O-])O  51 ± 3
COC1(ON=O)CSCO1  53 ± 3
COC(=O)CS/C=[N+](/[O-])O  63 ± 3

CC1(O)CSCB(O)O1  0
CC(=O)CSCB(O)O  20 ± 3
C/C(O)=C\SCB(O)O  58 ± 3
C=C(O)CSCB(O)O  75 ± 3